Easiest reactions found, calculated (gas phase, electronic energies; products apart; closed-shell steps only)

Reactant: CC(C)=C(N)CCN
Product: C=CC(N)=C(C)C.N
Barrier: 290 ± 2 kJ/mol
Reaction energy: 51 ± 2 kJ/mol

Reactant: CC(C)=C(N)CCN
Product: CC(C)=C([NH3+])[CH-]CN
Barrier: 322 ± 2 kJ/mol
Reaction energy: 235 ± 2 kJ/mol

Reactant: CC(C)=C(N)CCN
Product: C=N.CC(C)=C(C)N
Barrier: 431 ± 2 kJ/mol
Reaction energy: 93 ± 2 kJ/mol

Reactant: CC(C)C(C)(Cl)C(C)(C)O
Product: C=C(C(C)C)C(C)(C)O.Cl
Barrier: 185 ± 3 kJ/mol
Reaction energy: 81 ± 3 kJ/mol

Reactant: CC(C)C(C)(Cl)C(C)(C)O
Product: CC(C)=C(C)C(C)(C)O.Cl
Barrier: 229 ± 3 kJ/mol
Reaction energy: 93 ± 3 kJ/mol

Reactant: CC(C)C(C)(Cl)C(C)(C)O
Product: CC(C)=O.CC(C)C(C)Cl
Barrier: 362 ± 3 kJ/mol
Reaction energy: 31 ± 3 kJ/mol

Reactant: CC(C)C(C)(Cl)C(C)(C)O
Product: C.CC(=O)C(C)(Cl)C(C)C
Barrier: 363 ± 3 kJ/mol
Reaction energy: 26 ± 3 kJ/mol

Reactant: NOCCC#CN=O
Product: NO[C@H]1C[C@H]1C#[N+][O-]
Barrier: 178 ± 2 kJ/mol
Reaction energy: -99 ± 2 kJ/mol

Reactant: NOCCC#CN=O
Product: C=CC#CN=O.NO
Barrier: 249 ± 2 kJ/mol
Reaction energy: 61 ± 2 kJ/mol

Reactant: NOCCC#CN=O
Product: N#CC(=O)CCON
Barrier: 272 ± 2 kJ/mol
Reaction energy: -369 ± 2 kJ/mol

Reactant: CN1SS1
Product: CN=S=S
Barrier: 99 ± 9 kJ/mol
Reaction energy: -68 ± 1 kJ/mol